Calculated reaction energies (electronic energies, gas phase; reactants and products apart; closed-shell steps only; machine-learned potential)

C/C(O)=C/C1CO1

| product | reaction energy (kcal/mol) |
|---|---|
| CC(=O)/C=C\CO | -17.1 ± 0.3 |
| CC(=O)/C=C/CO | -17.1 ± 0.3 |
| C/C(O)=C/CC=O | -19.1 ± 0.3 |
| CO/C=C/C(C)=O | -13.9 ± 0.3 |
| C=C(O)/C=C\CO | -5.9 ± 0.3 |
| CC(=O)CC1CO1 | -5.3 ± 0.3 |
| C=C(O)/C=C/CO | -7.3 ± 0.3 |
| CC(O)/C=C\C=O | -12.7 ± 0.3 |
| CC(O)=C=CCO | +8.0 ± 0.3 |
| C=C=CC1CO1.O | +35.1 ± 0.3 |

---

C=C(O)CBr

| product | reaction energy (kcal/mol) |
|---|---|
| CC(=O)CBr | -10.0 ± 0.3 |
| C=C=CBr.O | +32.0 ± 0.3 |
| C#CCBr.O | +32.4 ± 0.4 |
| C=C=O.CBr | +16.1 ± 0.4 |

---

N=CC[SiH2]O.O/C=C/C(F)=S

| product | reaction energy (kcal/mol) |
|---|---|
| NC(C[SiH2]O)SC(F)=C=CO | +13.2 ± 0.8 |